Calculated barriers (gas phase, electronic energies; relative to separate molecules; closed-shell steps only; machine-learned potential)

C[C@H]1CC[N:1](C)[C@@:2]1([CH3:3])[Cl:4]>>CC1CC[NH+:1](C)[C:2]1=[CH2:3].[Cl-:4]
broken C2–Cl4, C3–H5; formed N1–H5
barrier 298 ± 3 kJ/mol

CO[CH:3](C(C)=[O:4])[O:2]C(C)=[CH2:1]>>CO/[CH:3]=C(\C)[O:4][CH2:1]C(C)=[O:2]
broken O2–C3; formed C1–O4
barrier 169 ± 2 kJ/mol

COC(OC(=[CH2:1])[CH3:2])[C:3](C)=[O:4]>>CO[C@H]1OC(=[CH2:2])[CH2:1][C@@:3]1(C)[OH:4]
broken C2–H5; formed C1–C3, O4–H5
barrier 181 ± 2 kJ/mol

COC(O[C:2](C)=[CH2:1])C([CH3:3])=[O:4]>>COC1O[C:2](C)([CH3:1])[O:4]C1=[CH2:3]
broken C3–H5; formed C1–H5, C2–O4
barrier 223 ± 2 kJ/mol

C=C(C)O[CH:1](OC)C(C)=[O:2]>>C=C(C)O/[C:1](OC)=C(\C)[OH:2]
broken C1–H3; formed O2–H3
barrier 320 ± 2 kJ/mol

Nc1c[o:1][cH:2]n1>>N/C(=C/[O-:1])[N+]#[CH:2]
broken O1–C2
barrier 235 ± 2 kJ/mol

c1oc[n:2]c1[NH2:1]>>c1oc[nH+:2]c1[NH-:1]
broken N1–H3; formed N2–H3
barrier 281 ± 2 kJ/mol

Nc1c[o:1][cH:2]n1>>N/C(=C/[OH:1])[N+]#[C-:2]
broken O1–C2, C2–H3; formed O1–H3
barrier 292 ± 2 kJ/mol

Nc1co[cH:1][n:2]1>>Nc1co[c-:1][nH+:2]1
broken C1–H3; formed N2–H3
barrier 318 ± 2 kJ/mol

c1nc([NH2:1])[cH:2]o1>>C1=NC(=[NH:1])[CH2:2]O1
broken N1–H3; formed C2–H3
barrier 325 ± 2 kJ/mol

C(=[CH2:3])[OH:4].CC#CCO[P:1](OC)(OC)=[O:2]>>CC#CCO[P:1](OC)(OC)([OH:2])[CH2:3]C=[O:4]
broken O4–H5; formed P1–C3, O2–H5
barrier 145 ± 4 kJ/mol

C[CH2:1][N:2]1[C@@H](F)CO[C@H](Cl)[O:3]1>>C/[CH:1]=[N:2]/[C@@H](F)CO[C@H](Cl)[OH:3]
broken C1–H4, N2–O3; formed O3–H4
barrier 240 ± 3 kJ/mol

CC[N:1]1[O:2][C@@H](Cl)OC[C@@H:3]1F>>CC/[N:1]=[C:3](\F)COC(Cl)[OH:2]
broken N1–O2, C3–H4; formed O2–H4
barrier 275 ± 9 kJ/mol

N=CC([O:3][O:2][CH3:1])=[C:4]=CCO>>N=CC(=[O:3])/[CH:4]=C/CO.[CH2:1]=[O:2]
broken C1–H5, O2–O3; formed C4–H5
barrier 57 ± 3 kJ/mol

N=CC([O:3][O:2][CH3:1])=[C:4]=CCO>>N=CC(=[O:3])/[CH:4]=C\CO.[CH2:1]=[O:2]
broken C1–H5, O2–O3; formed C4–H5
barrier 61 ± 3 kJ/mol

C[O:1][O:2]C(C=N)=[C:3]=CCO>>C[O:1]/[C:3](=C/CO)C(C=N)=[O:2]
broken O1–O2; formed O1–C3
barrier 90 ± 9 kJ/mol